Calculated reactions, lowest barriers found (electronic energies, gas phase; products apart; closed-shell steps only)

reactant: CCN(Cl)C(=N)Br
product: Br.CCN(Cl)C#N
reaction energy: 15.0 ± 0.6 kcal/mol
barrier: 34.2 ± 0.6 kcal/mol

reactant: CCN(Cl)C(=N)Br
product: C=C.N/C(Br)=N/Cl
reaction energy: 16.5 ± 0.5 kcal/mol
barrier: 48.7 ± 0.5 kcal/mol

reactant: CCN(Cl)C(=N)Br
product: C=C.N/C(Br)=N\Cl
reaction energy: 14.7 ± 0.5 kcal/mol
barrier: 53.3 ± 0.5 kcal/mol

reactant: CCN(Cl)C(=N)Br
product: CCN/C(Br)=N/Cl
reaction energy: -6.0 ± 0.5 kcal/mol
barrier: 65.3 ± 0.5 kcal/mol

reactant: CC1CNCNC1=S
product: CC1CNCN=C1S
reaction energy: 9.0 ± 0.6 kcal/mol
barrier: 39.0 ± 0.6 kcal/mol

reactant: CC1CNCNC1=S
product: CC1CNCSC1=N
reaction energy: 6.2 ± 0.6 kcal/mol
barrier: 44.4 ± 0.6 kcal/mol

reactant: CC1CNCNC1=S
product: C=NCC(C)C(N)=S
reaction energy: 8.6 ± 0.6 kcal/mol
barrier: 56.4 ± 0.6 kcal/mol

reactant: CC1CNCNC1=S
product: CC1=C(S)NCNC1
reaction energy: 14.7 ± 0.6 kcal/mol
barrier: 60.8 ± 0.6 kcal/mol

reactant: CC1CNCNC1=S
product: CC1C[NH2+]CN=C1[S-]
reaction energy: 39.6 ± 0.6 kcal/mol
barrier: 61.0 ± 0.6 kcal/mol

reactant: CC1CNCNC1=S
product: CC(C=S)CNC=N
reaction energy: 18.6 ± 0.6 kcal/mol
barrier: 65.8 ± 0.6 kcal/mol

reactant: CC(C)=C1CC[SiH2]CO1
product: C=[SiH]COC(=C)C(C)C
reaction energy: 34.7 ± 0.6 kcal/mol
barrier: 76.7 ± 0.6 kcal/mol

reactant: CC(C)=C1CC[SiH2]CO1
product: CC(C)=C=CC[SiH2]CO
reaction energy: 23.3 ± 0.6 kcal/mol
barrier: 79.5 ± 0.6 kcal/mol

reactant: CC(C)=C1CC[SiH2]CO1
product: C=C(C)C(=C)OC[SiH2]C
reaction energy: 9.7 ± 0.6 kcal/mol
barrier: 81.9 ± 2.1 kcal/mol

reactant: C=C1C=C1[C]SNC
product: C=C=CC=C=S.C=N
reaction energy: -38.6 ± 0.6 kcal/mol
barrier: 40.3 ± 0.6 kcal/mol

reactant: CC(F)(Cl)CSS
product: CC(F)(CCl)SS
reaction energy: 1.7 ± 0.5 kcal/mol
barrier: 53.2 ± 0.5 kcal/mol

reactant: CC(F)(Cl)CSS
product: C=C(F)CSS.Cl
reaction energy: 21.6 ± 0.5 kcal/mol
barrier: 54.1 ± 0.5 kcal/mol

reactant: CC(F)(Cl)CSS
product: C/C(F)=C\SS.Cl
reaction energy: 19.6 ± 0.5 kcal/mol
barrier: 54.4 ± 0.5 kcal/mol

reactant: CC(F)(Cl)CSS
product: C/C(Cl)=C/SS.F
reaction energy: 15.0 ± 0.5 kcal/mol
barrier: 63.6 ± 0.5 kcal/mol

reactant: CC(F)(Cl)CSS
product: C=C(Cl)CSS.F
reaction energy: 18.1 ± 0.5 kcal/mol
barrier: 66.8 ± 0.5 kcal/mol

reactant: CC(F)(Cl)CSS
product: CC(F)(Cl)C=S.S
reaction energy: 27.4 ± 0.5 kcal/mol
barrier: 71.0 ± 0.5 kcal/mol

reactant: CC(F)(Cl)CSS
product: FC(CCl)CSS
reaction energy: 5.1 ± 0.5 kcal/mol
barrier: 80.2 ± 0.5 kcal/mol

reactant: C=CNN(CCl)CCl
product: CC=N.Cl/C=N/CCl
reaction energy: -4.4 ± 0.6 kcal/mol
barrier: 47.3 ± 0.7 kcal/mol

reactant: C=CNN(CCl)CCl
product: CC=N.Cl/C=N\CCl
reaction energy: -6.6 ± 0.6 kcal/mol
barrier: 48.4 ± 0.6 kcal/mol

reactant: C=CNN(CCl)CCl
product: C=NCCl.N=CCCl
reaction energy: -2.8 ± 0.6 kcal/mol
barrier: 52.7 ± 0.6 kcal/mol

reactant: C=CNN(CCl)CCl
product: C/C=N/N(CCl)CCl
reaction energy: -8.8 ± 0.6 kcal/mol
barrier: 60.1 ± 0.6 kcal/mol

reactant: C=CNN(CCl)CCl
product: C=C[NH2+]N([CH-]Cl)CCl
reaction energy: 70.3 ± 0.6 kcal/mol
barrier: 71.0 ± 0.6 kcal/mol

reactant: C=CNN(CCl)CCl
product: C=CN.Cl/C=N/CCl
reaction energy: -1.4 ± 0.6 kcal/mol
barrier: 73.7 ± 0.6 kcal/mol

reactant: C=CNN(CCl)CCl
product: C=[C-]N[NH+](CCl)CCl
reaction energy: 79.2 ± 0.6 kcal/mol
barrier: 79.5 ± 0.6 kcal/mol

reactant: CCc1ncnn1OC
product: CCC1(OC)N=CN=N1
reaction energy: -5.5 ± 0.6 kcal/mol
barrier: 45.8 ± 0.6 kcal/mol

reactant: CCc1ncnn1OC
product: CC/C(N=C=N)=N\OC
reaction energy: 10.0 ± 0.6 kcal/mol
barrier: 81.5 ± 0.7 kcal/mol

reactant: CCc1ncnn1OC
product: C/C=C1/NC=NN1OC
reaction energy: 27.9 ± 0.6 kcal/mol
barrier: 83.5 ± 0.7 kcal/mol

reactant: C=C[C@H](Br)[C@H](C[C@@H](F)S)SN
product: C=C[C@H](Br)[C@H](CC=S)SN.F
reaction energy: 11.0 ± 0.8 kcal/mol
barrier: 47.4 ± 0.8 kcal/mol

reactant: C=C[C@H](Br)[C@H](C[C@@H](F)S)SN
product: Br.C=C/C=C(\CC(F)S)SN
reaction energy: 13.2 ± 0.8 kcal/mol
barrier: 47.4 ± 0.8 kcal/mol

reactant: C=C[C@H](Br)[C@H](C[C@@H](F)S)SN
product: C=C[C@H](Br)[C@H](/C=C/S)SN.F
reaction energy: 12.2 ± 0.8 kcal/mol
barrier: 55.4 ± 0.8 kcal/mol

reactant: C=C[C@H](Br)[C@H](C[C@@H](F)S)SN
product: NS[C@H]1C[C@@H](F)SCC[C@@H]1Br
reaction energy: -14.8 ± 0.8 kcal/mol
barrier: 59.3 ± 0.8 kcal/mol

reactant: C=C[C@H](Br)[C@H](C[C@@H](F)S)SN
product: C[C@@H]1NS[C@@H](C[C@@H](F)S)[C@H]1Br
reaction energy: -15.7 ± 0.8 kcal/mol
barrier: 80.2 ± 0.8 kcal/mol